Computed barriers and reaction energies (gas phase, no zero-point energy; closed-shell steps only; machine-learned potential)

reactant: CO[C@@H]1[CH2:1][C@@H:2]1[CH2:3]O
product: COC([CH3:1])/[CH:2]=[CH:3]/O
bonds: broken C1-C2, C3-H4; formed C1-H4
barrier: 71.2 ± 2.0 kcal/mol
reaction energy: -13.3 ± 0.3 kcal/mol